Calculated start, saddle point and product (electronic energies, gas phase; ±0.6 kcal/mol)

C=C(C)OCC1CP1 → C=CCPCC(C)=O

Reactant (Å):
C -2.228 -1.337 -0.423
C -1.541 -0.200 -0.527
C -1.129 0.421 -1.824
O -1.287 0.515 0.622
C 0.022 1.031 0.795
C 1.020 -0.042 1.139
C 2.467 0.326 1.147
P 1.998 -0.814 -0.238
H -2.504 -1.724 0.546
H -2.534 -1.868 -1.310
H -1.545 -0.152 -2.647
H -1.495 1.447 -1.886
H -0.046 0.437 -1.943
H -0.064 1.730 1.626
H 0.351 1.593 -0.083
H 0.690 -0.716 1.919
H 3.087 -0.065 1.939
H 2.721 1.332 0.835
H 2.290 -2.009 0.455

Transition state (Å), 40.6 kcal/mol above it:
C -1.213 -1.275 -0.410
C -1.404 0.058 -0.736
C -1.172 0.543 -2.140
O -1.582 0.929 0.178
C 0.090 1.286 1.260
C 0.812 0.126 1.520
C 2.223 -0.124 1.066
P 1.286 -0.960 -0.250
H -1.431 -1.606 0.594
H -1.118 -2.024 -1.185
H -1.163 -0.269 -2.864
H -1.938 1.267 -2.411
H -0.205 1.051 -2.179
H -0.661 1.609 1.958
H 0.530 2.053 0.636
H 0.420 -0.565 2.253
H 2.802 -0.733 1.746
H 2.750 0.764 0.737
H 1.242 -2.228 0.370

Product (Å), at -23.9 kcal/mol:
C -0.531 -0.814 -0.579
C -0.730 0.410 -1.437
C -0.701 0.209 -2.928
O -0.871 1.506 -0.935
C -0.455 0.713 2.578
C 0.656 0.031 2.299
C 1.502 0.263 1.092
P 1.289 -1.007 -0.246
H -1.076 -0.697 0.356
H -0.857 -1.714 -1.102
H -1.554 -0.401 -3.228
H -0.737 1.167 -3.436
H 0.202 -0.336 -3.208
H -1.043 0.489 3.455
H -0.795 1.510 1.927
H 0.968 -0.774 2.956
H 2.562 0.259 1.347
H 1.274 1.227 0.635
H 1.167 -2.138 0.594

Changing bonds at start, saddle and product (Å; atoms numbered as listed): O4–C5 1.42, 2.02, 3.62; C6–P8 1.86, 2.13, 2.82; C1–P8 4.26, 2.52, 1.86